Lowest calculated barriers found (gas phase, electronic energies; products apart; closed-shell steps only; machine-learned potential)

C=CCCC(CO)B(O)O
1. OB(O)C1CCCCOC1; ΔE -10 ± 1 kcal/mol   barrier 68 ± 1 kcal/mol
2. OCC1CCCCOB1O; ΔE -5 ± 1 kcal/mol   barrier 71 ± 1 kcal/mol
3. OB(O)[C@@H]1CC[C@@H](O)CC1; ΔE -19 ± 1 kcal/mol   barrier 91 ± 2 kcal/mol
4. C=CCCCB(O)O.C=O; ΔE 23 ± 1 kcal/mol   barrier 92 ± 1 kcal/mol  (loss of formaldehyde)
5. OB(O)[C@H]1CCCC[C@@H]1O; ΔE -26 ± 1 kcal/mol   barrier 108 ± 1 kcal/mol

CC(=O)NCC(C)CO
1. C=C(C)CO.CC(=N)O; ΔE 30 ± 1 kcal/mol   barrier 65 ± 1 kcal/mol
2. C=C(C)CNC(C)=O.O; ΔE 11 ± 1 kcal/mol   barrier 72 ± 1 kcal/mol  (loss of water)
3. C.CC(CO)CN=C=O; ΔE 17 ± 1 kcal/mol   barrier 88 ± 1 kcal/mol  (loss of methane)
4. C=O.CCCNC(C)=O; ΔE 21 ± 1 kcal/mol   barrier 95 ± 1 kcal/mol  (loss of formaldehyde)
5. C=NC(C)=O.CCCO; ΔE 35 ± 1 kcal/mol   barrier 101 ± 1 kcal/mol

C=C1[C@H](Br)C2=CC[C@]1(C)N2
1. C=CC1=CC(=C)C(C)(Br)N1; ΔE -52 ± 1 kcal/mol   barrier 34 ± 2 kcal/mol
2. C[C@]12CC=C3[C@@H](Br)[C@@]1(C)N32; ΔE 16 ± 1 kcal/mol   barrier 87 ± 1 kcal/mol

OCC(CBr)C1CC1
1. Br.C=C(CO)C1CC1; ΔE 20 ± 1 kcal/mol   barrier 59 ± 1 kcal/mol  (loss of hydrogen bromide)
2. C=CCC(CO)CBr; ΔE -5 ± 1 kcal/mol   barrier 72 ± 2 kcal/mol
3. CC/C=C(/CO)CBr; ΔE -8 ± 1 kcal/mol   barrier 80 ± 2 kcal/mol
4. BrCCC1CC1.C=O; ΔE 19 ± 1 kcal/mol   barrier 97 ± 1 kcal/mol  (loss of formaldehyde)